Easiest reactions found, calculated (gas phase, no zero-point energy; reactants and products apart; closed-shell steps only; machine-learned potential, ±0.6 kcal/mol)

reaction, reaction energy, barrier (kcal/mol)
COC1(C)NCC=NN1 >> CO/C(C)=N/C/C=N\N  5  63
COC1(C)NCC=NN1 >> CO/C(C)=N/N=C\CN  4  66
COC1(C)NCC=NN1 >> CO/C(C)=N\CCN=N  15  66
COC1(C)NCC=NN1 >> CO/C(C)=N\N=C/CN  10  75
COC1(C)NCC=NN1 >> CC(=O)NCC(C)N=N  -17  79
COC1(C)NCC=NN1 >> COC1(C)NC[C]NN1  41  81
OCCC1=CCC1.P >> OCCC1(P)CCC1  -25  45
OCCC1=CCC1.P >> OCC[C@@H]1CC[C@H]1P  -26  47
C1=CCC1.c1ccncc1 >> C1=C[C@@H]2N=C[C@H]1[C@H]1CC[C@H]12  -11  28
C1=CCC1.c1ccncc1 >> C1=CN2C=CC1[C@@H]1CC[C@@H]12  8  40
C1=CCC1.c1ccncc1 >> C1=CC[C@@H]([C@@H]2C=CC2)N=C1  6  46
C1=CCC1.c1ccncc1 >> C1=CN[C@@H]([C@H]2C=CC2)C=C1  7  49
C1=CCC1.c1ccncc1 >> C1=CN=C[C@@H]([C@H]2C=CC2)C1  8  49
C1=CCC1.c1ccncc1 >> C1=C[C@@H]([C@H]2C=CC2)CN=C1  8  50
C1=CCC1.c1ccncc1 >> C1=C[C@@H]([C@@H]2C=CN=CC2)C1  7  50
C1=CCC1.c1ccncc1 >> C1=CC(C2=CCC2)C=NC1  7  55
C1=CCC1.c1ccncc1 >> C1=C[C@@H]([C@H]2C=CC2)C=NC1  9  76
ClC1(Br)C=CCO1 >> Br.Clc1ccco1  3  25
ClC1(Br)C=CCO1 >> ClC1=CC(Br)CO1  -2  29
ClC1(Br)C=CCO1 >> Brc1ccco1.Cl  2  31
ClC1(Br)C=CCO1 >> ClC1C=C(Br)OC1  0  35
ClC1(Br)C=CCO1 >> C=CC(Br)C(=O)Cl  -7  44